Easiest reactions found, calculated (electronic energies, gas phase; products apart; closed-shell steps only; ±0.7 kcal/mol)

reaction, barrier, reaction energy (kcal/mol)
NC(=O)CC(=O)/C=C/C(F)F >> C=C(O)/C=C/C(F)F.N=C=O  42  24
NC(=O)CC(=O)/C=C/C(F)F >> N=C(O)CC(=O)/C=C/C(F)F  47  13
NC(=O)CC(=O)/C=C/C(F)F >> O=C1CC(=O)C(CC(F)F)N1  65  -14
NC(=O)CC(=O)/C=C/C(F)F >> C=C(N)O.O=C=C=CC(F)F  68  70
NC(=O)CC(=O)/C=C/C(F)F >> NC(=O)CC(O)=C=CC(F)F  73  25
NC(=O)CC(=O)/C=C/C(F)F >> N=C1CC(=O)CC(C(F)F)O1  74  6
CC(=O)/C=C\c1ccc(C#N)cc1 >> CC1=CC=C2C=CC(C#N)=CC2O1  31  20
C=CC(=O)CCF >> C=CC(=O)C=C.F  59  13
C=CC(=O)CCF >> C=C/C(O)=C\CF  68  10
C=CC(=O)CCF >> C=CF.CC=C=O  68  29
C=CC(=O)CCF >> C=C/C(O)=C/CF  71  8
C=CC(=O)CCF >> C=C=C(O)CCF  73  26
C=CC(=O)CCF >> O=C1CCCC1F  91  -14
CC(=O)N/C=C/C(=O)CBr >> CC(=O)/N=C/CC(=O)CBr  69  11
CC(=O)N/C=C/C(=O)CBr >> C#CC(=O)CBr.CC(=N)O  70  54
CC(=O)N/C=C/C(=O)CBr >> C=C(O)N/C=C/C(=O)CBr  72  22
CC(=O)N/C=C/C(=O)CBr >> CC(=O)/N=C\CC(=O)CBr  82  11
CC(=O)N/C=C/C(=O)CBr >> C.O=C=N/C=C/C(=O)CBr  87  19